Hydrogen shift, calculated barrier (gas phase, electronic energies; closed-shell steps only; from a machine-learned potential)

barrier in kcal/mol
O=C1BC=NC1 → O=C1[BH2-]C=[N+]=C1: 48 ± 1
CCC1CNN(C)P1 → CCC1C[NH2+]N(C)[P-]1: 49 ± 1
C1=NN=CNC1 → C1=NNC=[NH+][CH-]1: 50 ± 1
C=C[C@@H]1[SiH2][C@@H](Br)N[C@@H]1C → C=C[C@@H]1[SiH-][C@@H](Br)[NH2+][C@@H]1C: 67 ± 1
CC1CC=C(N(C)C)O1 → CC1=[O+][C-](N(C)C)CC1: 68 ± 1
CN1CONC(=S)N=C1N → CN1CON=C([S-])NC1=[NH2+]: 71 ± 1
CC1(O)CCNCC1 → CC1(O)[CH-]C[NH2+]CC1: 73 ± 1
C=C1ON=C(C)SC1C → C=C1O[N-]C(C)[S+]=C1C: 77 ± 2
O=C=C(Cl)C1COC1 → O=[C-]C(Cl)=C1C[OH+]C1: 81 ± 1
C[C@@H]1CN[Si@@H](Cl)N1C → CC1[CH-]N[SiH](Cl)[NH+]1C: 83 ± 1